Addition: 25 computed examples (electronic energies, gas phase; relative to separate molecules; closed-shell steps only)

(barrier, reaction energy; kJ/mol)
COC(=S)CF.C[C@H](Br)[C@H](N)F>>CO[C@@H](CF)SN[C@H](F)[C@H](C)Br  283 ± 4  20 ± 4
C=CC(=C)C.CC(=N)CCO>>C=C(CCO)NC(C)C(=C)C  195 ± 3  -36 ± 3
N=CCCl.c1cc[nH]c1>>Cl/C=C/NC1C=CNC1  205 ± 3  35 ± 3
CC(=N)C(C)C.CCO>>CCOC(C)(N)C(C)C  163 ± 3  -59 ± 3
C=C(C)C(C)=N.NO>>CC(=N)C(C)CNO  223 ± 2  -66 ± 2
COc1ccc(CC=N)cc1.[SiH4]>>CO[C@@H]1C=C[C@]([SiH3])(CC=N)C=C1  208 ± 4  42 ± 4
CC(=N)C(=O)O.CNC>>CC(=N)C(O)(O)N(C)C  128 ± 3  -2 ± 3
C#N.CC(=N)CC#N>>CC(=N)C=C=NC=N  183 ± 2  60 ± 2
C=[N+](C)[O-].N=CCCO>>CN(O)CC(C=N)CO  171 ± 3  -82 ± 3
CC(=N)Br.Nc1ccccc1>>C[C@](N)(Br)[C@@H]1C=CC=CC1=N  164 ± 3  41 ± 3
CC1N=C1N.NC(=O)C(O)=S>>CC1=C(N)N1C(N)(O)C(O)=S  187 ± 3  154 ± 3
CC(=N)C(=O)O.O=CO>>C=C(NC(O)O)C(=O)O  148 ± 3  -3 ± 3
C=CC(=C)OC.CC(=N)C=O>>C=C=C(CC(C)(N)C=O)OC  175 ± 3  -5 ± 3
C=[N+](C)[O-].CC=N>>CC(=N)CN(C)O  158 ± 2  -104 ± 2
CN.N=CCC(=O)O>>CNC(O)(O)CC=N  131 ± 2  -1 ± 2
C=[N+](C)[O-].N=CCCl>>CN([O-])C/[NH+]=C\CCl  123 ± 9  69 ± 9
C=[N+](C)[O-].N=CC[SiH3]>>CN(O)CC(=N)C[SiH3]  159 ± 2  -104 ± 2
COCC(C)=N.N>>COCC(C)(N)N  179 ± 2  -53 ± 2
CC(=N)C(C)=O.F>>CC(=O)C(C)(N)F  137 ± 2  -54 ± 2
C#N.CSC(C)=N>>C=C(NC=N)SC  151 ± 2  -17 ± 2
C=CO.N=CCC(N)=O>>NC(=O)/C=C/NCCO  188 ± 3  -69 ± 3
C=COC.CC=N>>COCCC(C)=N  256 ± 9  -100 ± 2
C#[N+][O-].N=CCCO>>[O-]/N=C\[NH+]=C\CCO  105 ± 2  -20 ± 2
CS.N=CCC(=O)O>>CSC(O)(O)CC=N  183 ± 2  9 ± 2
CN(C)CC=N.CS>>[CH2-][SH+]C(N)CN(C)C  182 ± 2  149 ± 2